Isomers, calculated energies in kcal/mol (gas phase, electronic energies; best shapes found; machine-learned potential)

CC(C)N(C)C(=N)SS  0.0
CNC(C)CC(=N)SS  1.5 ± 0.6
C[C@@H]1C[C@](N)(SS)N1C  9.8 ± 0.6

CC(C)(CC(=O)Cl)N=O  0.0
CC(C)(/C=C(\O)Cl)N=O  18.8 ± 0.6
CC(C)(/C=C(/O)Cl)N=O  21.7 ± 0.6
CC1(C)C=C(Cl)ON1O  33.6 ± 0.6

C=CC(CO)CC(C)=O  0.0
C=CC(/C=C/CO)CO  18.4 ± 0.4
C1C[C@H](C[C@@H]2CO2)CO1  20.3 ± 0.4
C=CC(/C=C\CO)CO  21.2 ± 0.4
C=C[C@@H](CO)C[C@@H]1CO1  28.2 ± 0.4

N=C1C=NC(F)=C1  0.0
NC1=C=NC(F)=C1  53.1 ± 2.1
[C-]#[N+]/C(F)=C\[C]N  54.8 ± 2.1
FC1=CC2=C([N-]1)[NH2+]2  86.9 ± 2.1